Easiest reactions found, calculated (gas phase, no zero-point energy; reactants and products apart; closed-shell steps only; ±0.03 eV)

reactant: O=CO.OB(O)C1=CC1
product: O=COC1(B(O)O)CC1
barrier: 1.36 eV
reaction energy: -1.62 eV

reactant: O=CO.OB(O)C1=CC1
product: OB(O)C1=CC1C(O)O
barrier: 1.83 eV
reaction energy: -0.11 eV

reactant: O=CO.OB(O)C1=CC1
product: OCOC1C=C1B(O)O
barrier: 2.01 eV
reaction energy: 0.10 eV

reactant: O=CO.OB(O)C1=CC1
product: OB(O)C1(C(O)O)C=C1
barrier: 2.07 eV
reaction energy: 0.05 eV

reactant: CS[C@H]1C[C@@H]([SiH3])CN1O
product: CS[C@H]1C[C@@H]([SiH3])C=N1.O
barrier: 2.47 eV
reaction energy: -1.16 eV

reactant: CS[C@H]1C[C@@H]([SiH3])CN1O
product: CSC1=NCC([SiH3])C1.O
barrier: 2.48 eV
reaction energy: -1.41 eV

reactant: C/C(O)=C(\N)O.FSCCBr
product: CC(O)(SCCBr)C(N)=O.F
barrier: 1.03 eV
reaction energy: -2.07 eV

reactant: C/C(O)=C(\N)O.FSCCBr
product: C[C@](O)(F)[C@](N)(O)SCCBr
barrier: 1.64 eV
reaction energy: -1.89 eV

reactant: N#C/C=[O+]\CB(O)O
product: C=[O+]C=C=NB(O)O
barrier: 1.95 eV
reaction energy: -0.20 eV